CC(=O)OC(=O)CC=O with 15 partners: lowest computed barriers found (gas phase, no zero-point energy; reactants and products apart; closed-shell steps only)

| partner | products | barrier (kcal/mol) | reaction energy (kcal/mol) |
|---|---|---|---|
| phosphaethene | CPO/C(=C\C=O)OC(C)=O | 24.2 ± 0.8 | -21.1 ± 0.8 |
| imidazole | CC(=O)O[C@@]1(CC=O)O[C@@H]2C=N[C@H]1N2 | 30.8 ± 1.0 | 18.7 ± 1.0 |
| methanol | COC(C)=O.O=CCC(=O)O | 13.6 ± 0.5 | -15.0 ± 0.4 |
| hydrogen cyanide | CC(=O)O/C(=C/C=O)OC=N | 36.5 ± 0.8 | 10.0 ± 0.8 |
| hydroxyborane | CC(=O)OC(=O)CCOBO | 14.5 ± 0.8 | -55.4 ± 0.8 |
| dimethylborane | CB(C)OC(CC=O)OC(C)=O | 9.2 ± 0.8 | -50.1 ± 0.8 |
| boron trifluoride | C/C(CC=O)=[O+]\[B-](F)(F)F.O=C=O | 67.6 ± 0.9 | -17.7 ± 0.9 |
| formonitrile oxide | CC(=O)OC(=O)CC1OC=NO1 | 15.5 ± 0.8 | -35.6 ± 0.9 |
| hydrogen sulfide | CC(=O)OC(=O)CC(O)S | 40.0 ± 0.7 | -12.1 ± 0.7 |
| nitrone | CC(=O)OC1(CC=O)OCN(C)O1 | 7.5 ± 0.9 | -14.1 ± 0.9 |
| hydrogen chloride | CC(=O)Cl.O=CCC(=O)O | 14.6 ± 0.7 | -1.7 ± 0.7 |
| acetic acid | CC(=O)OC(=O)CC(O)OC(C)=O | 9.7 ± 0.6 | -14.0 ± 0.5 |
| hydrogen fluoride | CC(=O)F.O=CCC(=O)O | 14.3 ± 0.7 | -5.2 ± 0.7 |
| methyl vinyl ether | C=C(OC(=O)CC=O)OC(C)OC | 39.2 ± 0.5 | 0.4 ± 0.5 |
| trimethylphosphine | CC(=O)O.CP(C)CC(=O)CC=O | 68.4 ± 0.9 | -2.9 ± 0.9 |